Ring closure (ring of 6), calculated barrier (gas phase, electronic energies; closed-shell steps only; from a machine-learned potential, ±0.7 kcal/mol)

(barrier; kcal/mol)
C#CC(Br)=C=C=C>>BrC1=C=CCC#C1  55.0
Cc1ccc(CC(=N)[O-])cc1>>CC1=C[CH-]C2=CC1NC(=O)C2  67.4
C=C(N)C#C/C(=C\C)N=N>>CC1CC(N)=C=C=C1N=N  66.4
C=C(N)C#C/C(=C\C)N=N>>C=C1C#C/C(=N/[NH-])C(C)[NH2+]1  64.7